Ring closure (ring of 4), calculated (gas phase, electronic energies; closed-shell steps only; ±0.6 kcal/mol)

barrier, reaction energy in kcal/mol
C[C@]1(CN)CO[C@@H](N)SC1=S | C[C@]1(CN)CO[C@H]2[NH2+][C@]1([S-])S2 | 35 | +20
C#C/C=C(\S)N=C | C#CC1CN=C1S | 36 | +6
C/C=C\C(O)=C\C | C[C@H]1C(O)=C[C@H]1C | 45 | +7
C[C@H]1C=C(N=O)[C@@]1(C)Cl | C[C@H]1[C@H]2ON=C2[C@@]1(C)Cl | 48 | +18
C/C=C/C(=C\Cl)CC | CCC1=C[C@H](C)[C@@H]1Cl | 51 | +8
CCC#CC(Cl)NC | CCC1=[C-]C(Cl)[NH+]1C | 60 | +56